Computed reactions, easiest found (gas phase, no zero-point energy; products apart; closed-shell steps only; from a machine-learned potential, ±2 kJ/mol)

From C/C=C(/F)B(C)OC

| product | barrier (kJ/mol) | reaction energy (kJ/mol) |
|---|---|---|
| CC#CB(C)OC.F | 284 | 52 |